[R]NC(=S)NCCl ([1,3] hydrogen shift): computed barriers against R (gas phase, no zero-point energy; lowest routes found; ±0.6 kcal/mol)

R = difluoromethyl: FC(F)NC(=S)NCCl → FC(F)[NH2+]/C([S-])=N/CCl

R,barrier / kcal/mol,reaction energy / kcal/mol
H,44.8,+26.4
cyclopropyl,46.7,+28.2
4-pyridyl,47.5,+30.7
difluoromethyl,48.9,+33.0
dimethylphosphino,49.9,+32.1